Lowest calculated barriers found (electronic energies, gas phase; reactants and products apart)

Reactions of CCC(=S)C(Br)(C#CBr)SC
→ CCc1sc(Br)c(SC)c1Br: activation energy 132 ± 3 kJ/mol   ΔE -245 ± 3 kJ/mol
→ CCC(=S)C(=C=C(Br)Br)SC: activation energy 135 ± 9 kJ/mol   ΔE -48 ± 3 kJ/mol
→ C=S.CCC(=S)C(Br)=C=CBr: activation energy 174 ± 3 kJ/mol   ΔE +73 ± 3 kJ/mol
→ CC=C=S.CSC(Br)=C=CBr: activation energy 239 ± 4 kJ/mol   ΔE +72 ± 3 kJ/mol

Reactions of C#CC(CBr)OC
→ C=C=CCBr.C=O: activation energy 201 ± 2 kJ/mol   ΔE +30 ± 2 kJ/mol
→ COC=C=CCBr: activation energy 275 ± 2 kJ/mol   ΔE -14 ± 2 kJ/mol
→ C#CCC(Br)OC: activation energy 276 ± 3 kJ/mol   ΔE -24 ± 2 kJ/mol
→ C#C/C=C/Br.CO: activation energy 296 ± 2 kJ/mol   ΔE +64 ± 2 kJ/mol
→ COC1C/C1=C\Br: activation energy 301 ± 9 kJ/mol   ΔE +22 ± 2 kJ/mol
→ COC1=CC1CBr: activation energy 371 ± 9 kJ/mol   ΔE +57 ± 2 kJ/mol
→ C.C#CC(=O)CBr: activation energy 377 ± 9 kJ/mol   ΔE -3 ± 2 kJ/mol

Reactions of C=C=CO/C(=C(\N)Br)N(C)[SiH3]
→ C#CCC(N)(Br)C(=O)N(C)[SiH3]: activation energy 111 ± 3 kJ/mol   ΔE -165 ± 3 kJ/mol
→ C=C[C@H]1O[C@]1(C(=N)Br)N(C)[SiH3]: activation energy 147 ± 3 kJ/mol   ΔE -80 ± 3 kJ/mol

Reactions of C[C@H]1SO[C@@]1(C)O
→ CC(=O)C(C)SO: activation energy 158 ± 2 kJ/mol   ΔE -51 ± 2 kJ/mol
→ CC1S(=O)C1(C)O: activation energy 174 ± 9 kJ/mol   ΔE +2 ± 2 kJ/mol
→ CC(=O)O.CC=S: activation energy 178 ± 2 kJ/mol   ΔE -75 ± 2 kJ/mol

Reactions of N#CC(Br)OCl
→ ClBr.N#CC=O: activation energy 199 ± 9 kJ/mol   ΔE -68 ± 2 kJ/mol
→ ClOC1N=C1Br: activation energy 252 ± 2 kJ/mol   ΔE +126 ± 2 kJ/mol

Reactions of CP1CC1(N)F
→ CPCC(=N)F: activation energy 167 ± 2 kJ/mol   ΔE -40 ± 2 kJ/mol
→ CP1CC1=N.F: activation energy 202 ± 2 kJ/mol   ΔE +87 ± 2 kJ/mol
→ CP(C)C(=N)F: activation energy 208 ± 2 kJ/mol   ΔE -51 ± 2 kJ/mol
→ CP1=CC=1N.F: activation energy 228 ± 2 kJ/mol   ΔE +102 ± 2 kJ/mol

Reactions of C/C=C1/CCO1.C=C1CC12CO2
→ CC[C@]1(CC2=C[C@@]23CO3)CCO1: activation energy 180 ± 2 kJ/mol   ΔE -80 ± 2 kJ/mol

Reactions of CC1(F)CBC1.Cc1cc(=S)n(N)o1
→ C[C@]1(F)CB[C@@]2(C)ON(N)C(=S)[C@H]2C1: activation energy 80 ± 4 kJ/mol   ΔE -138 ± 4 kJ/mol